Substitution at sulfur, calculated reaction energy and barrier (gas phase, electronic energies; relative to the pair in contact; products in contact; closed-shell steps only)

reaction energy, barrier in kcal/mol
C=C[O-].CS(=O)(=O)Cl>>C=COS(C)(=O)=O.[Cl-]  -23 ± 1  7 ± 1
CS(=O)(=O)Cl.O=P([O-])(O)O>>CS(=O)(=O)OP(=O)(O)O.[Cl-]  -20 ± 1  8 ± 1
C[S-].O=S(=O)(Cl)CC1CO1>>CSS(=O)(=O)CC1CO1.[Cl-]  -26 ± 1  9 ± 1
O=S(=O)(Cl)CC(F)(F)F.[Br-]>>O=S(=O)(Br)CC(F)(F)F.[Cl-]  +5 ± 1  16 ± 1
O=S(=O)(Cl)C[SiH3].[Br-]>>O=S(=O)(Br)C[SiH3].[Cl-]  +5 ± 1  19 ± 1
O=S(=O)(Cl)Cc1ccccc1.[Cl-]>>O=S(=O)(Cl)Cl.[CH2-]c1ccccc1  +44 ± 2  53 ± 2
O=S(=O)(Cl)CC(F)(F)F.[Br-]>>O=S(=O)(Cl)Br.[CH2-]C(F)(F)F  +44 ± 2  53 ± 2
CC(=O)[O-].O=S(=O)(Cl)CC1CO1>>CC(=O)OS(=O)(=O)Cl.[CH2-]C1CO1  +54 ± 2  59 ± 2
C#CCCS(=O)(=O)Cl.[Cl-]>>C#CC[CH2-].O=S(=O)(Cl)Cl  +53 ± 2  61 ± 2
O=S(=O)(Cl)CCc1ccccc1.[Cl-]>>O=S(=O)(Cl)Cl.[CH2-]Cc1ccccc1  +56 ± 2  64 ± 2